Computed reactions and barriers (gas phase, no zero-point energy; products apart; closed-shell steps only; machine-learned potential)

reactant: C[C:3](C(O)[CH:2]=[CH2:1])=[CH2:4]
product: C[C@:3]12[C@@H](O)[C@H:2]1[CH2:1][CH2:4]2
bonds: formed C1–C4, C2–C3
reaction energy: +45 ± 1 kJ/mol
barrier: 240 ± 1 kJ/mol

reactant: C=CC([OH:1])[C:2](C)=[CH2:3]
product: C=CC1[O:1][C:2]1(C)[CH3:3]
bonds: broken O1–H4; formed O1–C2, C3–H4
reaction energy: +20 ± 1 kJ/mol
barrier: 278 ± 1 kJ/mol

reactant: OC(C([CH3:3])=[CH2:4])[CH:2]=[CH2:1]
product: OC1C(=[CH2:3])[CH2:4][CH2:1][CH2:2]1
bonds: broken C3–H5; formed C1–C4, C2–H5
reaction energy: -69 ± 1 kJ/mol
barrier: 286 ± 8 kJ/mol

reactant: CC([CH:3](O)[CH:2]=[CH2:1])=[CH2:4]
product: CC(=[CH:3]O)[CH3:4].[CH:1]#[CH:2]
bonds: broken C1–H5, C2–C3; formed C4–H5
reaction energy: +147 ± 1 kJ/mol
barrier: 289 ± 1 kJ/mol

reactant: C=C(C)[CH:2]([CH:1]=C)[OH:3]
product: C=C(C)[CH:2]=[O:3].C=[CH2:1]
bonds: broken C1–C2, O3–H4; formed C1–H4
reaction energy: +46 ± 1 kJ/mol
barrier: 362 ± 1 kJ/mol

reactant: C=C1[NH:1][CH2:2][C:3]1(Br)C=[S:4]
product: C=C([N:1]=[CH2:2])/[C:3](Br)=C\[SH:4]
bonds: broken N1–H5, C2–C3; formed S4–H5
reaction energy: -21 ± 2 kJ/mol
barrier: 136 ± 2 kJ/mol

reactant: C=C1N[CH2:1][C:2]1(Br)C=S
product: C=C([NH+]=[CH2:1])/[C:2](Br)=C/[S-]
bonds: broken C1–C2
reaction energy: +116 ± 9 kJ/mol
barrier: 159 ± 3 kJ/mol

reactant: S=C[C:2]1([Br:3])CNC1=[CH2:1]
product: S=C[C:2]1=C([CH2:1][Br:3])NC1
bonds: broken C2–Br3; formed C1–Br3
reaction energy: -25 ± 2 kJ/mol
barrier: 168 ± 9 kJ/mol

reactant: C=[C:1]1[NH:2]C[C:3]1(Br)C=[S:4]
product: C=[C:1]=[N:2]C/[C:3](Br)=C\[SH:4]
bonds: broken C1–C3, N2–H5; formed S4–H5
reaction energy: +9 ± 2 kJ/mol
barrier: 180 ± 2 kJ/mol

reactant: BrC1([CH:4]=[S:5])C(=[CH2:1])[NH:2][CH2:3]1
product: Br[C@@]12C(=[NH:2])[CH2:1][S:5][C@@H:4]1[CH2:3]2
bonds: broken N2–C3; formed C1–S5, C3–C4
reaction energy: -94 ± 2 kJ/mol
barrier: 231 ± 9 kJ/mol

reactant: S=CC1(Br)C[NH:2]C1=[CH2:1]
product: S=CC1(Br)C[N:2]=C1[CH3:1]
bonds: broken N2–H3; formed C1–H3
reaction energy: -29 ± 2 kJ/mol
barrier: 301 ± 2 kJ/mol

reactant: C/N=C(\N)[C:1](N)([OH:2])[O:3]CO
product: C/N=C(\N)[C:1](N)=[O:2].OC[OH:3]
bonds: broken C1–O3, O2–H4; formed O3–H4
reaction energy: -12 ± 3 kJ/mol
barrier: 158 ± 3 kJ/mol

reactant: C/[N:1]=C(\[NH2:2])[C:3](N)([OH:4])[O:5]CO
product: C[NH:1]C(=[NH:2])[C:3](N)=[O:4].OC[OH:5]
bonds: broken N2–H6, C3–O5, O4–H7; formed N1–H7, O5–H6
reaction energy: -12 ± 3 kJ/mol
barrier: 171 ± 3 kJ/mol

reactant: C/N=C(\N)C(N)(O)[O:1][CH2:2][OH:3]
product: C/N=C(\N)C(N)(O)[OH:1].[CH2:2]=[O:3]
bonds: broken O1–C2, O3–H4; formed O1–H4
reaction energy: +70 ± 3 kJ/mol
barrier: 216 ± 3 kJ/mol

reactant: C/N=C(\N)[C:1](OCO)([NH2:2])[OH:3]
product: C/N=C(\N)[C:1](OCO)=[NH:2].[OH2:3]
bonds: broken C1–O3, N2–H4; formed O3–H4
reaction energy: +55 ± 3 kJ/mol
barrier: 246 ± 3 kJ/mol

reactant: C[Si:5](C)(C)[CH:3]([CH:2]=[CH2:1])[OH:4]
product: C[Si:5](C)(C)[CH:2]([CH3:1])[CH:3]=[O:4]
bonds: broken C3–Si5, O4–H6; formed C1–H6, C2–Si5
reaction energy: -68 ± 2 kJ/mol
barrier: 243 ± 3 kJ/mol

reactant: C[Si:3](C)([CH:2](O)C=[CH2:1])[CH3:4]
product: C[Si:3](C)=[CH2:4].O/[CH:2]=C/[CH3:1]
bonds: broken C2–Si3, C4–H5; formed C1–H5
reaction energy: +194 ± 2 kJ/mol
barrier: 253 ± 2 kJ/mol

reactant: C=C[CH:1]([OH:2])[Si:3](C)(C)[CH3:4]
product: C=C[CH:1]([Si:3](C)(C)[OH:2])[CH3:4]
bonds: broken C1–O2, Si3–C4; formed C1–C4, O2–Si3
reaction energy: -153 ± 2 kJ/mol
barrier: 266 ± 2 kJ/mol

reactant: C[Si](C)(C)C([CH:2]=[CH2:1])[OH:3]
product: C[Si](C)(C)[C@@H]1[C@@H:2]([CH3:1])[O:3]1
bonds: broken O3–H4; formed C1–H4, C2–O3
reaction energy: +30 ± 2 kJ/mol
barrier: 290 ± 2 kJ/mol

reactant: C=[CH:1][CH:2]([Si](C)(C)C)[OH:3]
product: C=[C:1]=[CH:2][Si](C)(C)C.[OH2:3]
bonds: broken C1–H4, C2–O3; formed O3–H4
reaction energy: +66 ± 2 kJ/mol
barrier: 322 ± 2 kJ/mol

reactant: C=C[CH:1](O)[Si:2](C)(C)[CH3:3]
product: C=C[CH2:1]O.C[Si:2](C)=[CH2:3]
bonds: broken C1–Si2, C3–H4; formed C1–H4
reaction energy: +217 ± 2 kJ/mol
barrier: 392 ± 3 kJ/mol